Computed activation energies (electronic energies, gas phase; relative to separate molecules; closed-shell steps only)

product, barrier (kcal/mol)

Reactions of C/C=C(/C)OCC(N)O
C/C=C(/C)OCC=O.N	47.1 ± 0.6  (loss of ammonia)
CC[C@@]1(C)OC[C@H](N)O1	49.9 ± 0.6
CC[C@@]1(C)OC[C@@H](N)O1	52.1 ± 0.6
C=C(N)O.CCC(C)=O	52.6 ± 0.6
CC[C@@]1(C)N[C@@H](O)CO1	65.2 ± 0.6
C/C=C(/C)O/C=C/N.O	66.9 ± 0.6  (loss of water)
CC[C@@]1(C)N[C@H](O)CO1	67.0 ± 0.6

Reactions of COC[C@@H]1NN[C@H]1C
CC=N.COCC=N	62.6 ± 2.1  (retro-[2+2] cycloaddition)

Reactions of CC(=O)C#COC1(N)CO1
CC(O)=C=C=O.N=C1CO1	13.4 ± 0.7
CC(=O)C=C=O.N=C1CO1	17.1 ± 0.7
CC(=O)C#COC(=N)CO	32.0 ± 0.7

Reactions of C[C@]1(F)SC[C@@]1(C)O
C=C(F)C(C)(O)CS	61.9 ± 2.1
C=C1SCC1(C)O.F	62.2 ± 0.6  (loss of hydrogen fluoride)
C=C(C)O.CC(F)=S	69.1 ± 2.1  (retro-[2+2] cycloaddition)
C=C1CSC1(C)F.O	76.6 ± 0.6  (loss of water)
CC1=CSC1(C)F.O	76.9 ± 0.6  (loss of water)
CSC(C)(F)C(C)=O	82.8 ± 0.6

Reactions of CCC/C(C)=C/C(N)=O
CCC/C(C)=C/C(=N)O	44.2 ± 0.6  ([1,3] hydrogen shift)
CCCC(C)=C=C(N)O	69.6 ± 0.6  ([1,3] hydrogen shift)
C=C(C)CCC.N=C=O	73.1 ± 0.6  (loss of isocyanic acid)

Reactions of C=CSC(C)OC
C=COC.CC=S	45.5 ± 0.5
C=COC.C=CS	59.0 ± 0.5
COC(C)CC=S	59.5 ± 0.5  ([1,3] shift of a group)
CC=O.CCC=S	68.7 ± 0.5  (loss of acetaldehyde)
C=CSC=C.CO	75.8 ± 0.5  (loss of methanol)
C[C@@H]1CO[C@@H](C)S1	93.9 ± 0.6

Reactions of C=C=C(Cl)N=C.C=CC(C)(S)Cl
C=N[C@@]1(Cl)C(=C)C[C@@H]1[C@](C)(S)Cl	25.8 ± 2.2  ([2+2] cycloaddition)
C=C1C(Cl)=NCC[C@@H]1[C@](C)(S)Cl	30.9 ± 0.8  ([4+2] cycloaddition)

Reactions of C1=NOC[SiH2]1.CC1NCN1P
C=NOC[SiH2]N1CN(P)C1C	31.4 ± 0.8
CC1NCN1PN1C[SiH2]CO1	37.5 ± 2.1  (addition)